Calculated relative energies of isomers, kcal/mol (gas phase, electronic energies; best shapes found; from a machine-learned potential, ±0.6 kcal/mol)

| isomer | energy |
|---|---|
| C[Si@]1([C@H](Br)CN)CCCN1 | 0.0 |
| C=N[Si@](C)(CC)[C@H](Br)CN | 18.6 |
| C[Si@]1([C@H](Br)CN)C[C@H]1CN | 48.3 |

| isomer | energy |
|---|---|
| CC(S)C1=NNCO1 | 0.0 |
| C=[NH+]/N=C(\[O-])C(C)S | 5.7 |
| CC1S/C1=N\NCO | 19.0 |
| C[C@H](S)[C@H]1[N-][NH+]=CO1 | 27.0 |
| CC(S)C1=[NH+][N-]CO1 | 28.5 |

| isomer | energy |
|---|---|
| C=C[SiH](F)NC(C)C | 0.0 |
| FCC1CCC[SiH2]N1 | 39.0 |
| CC1(CF)CC[SiH2]N1 | 39.4 |
| C=C[SiH2]NC(C)CF | 58.6 |
| C[C@H](CF)N1[SiH2][C@H]1C | 84.0 |
| C=C[SiH2][NH2+]C(C)[CH-]F | 134.4 |

| isomer | energy |
|---|---|
| CN(/C=C\CN)CC(F)(F)F | 0.0 |
| C/[N+](=C/CCN)[CH-]C(F)(F)F | 23.6 |
| [CH2-]/[N+](C)=C\C(CN)C(F)(F)F | 24.1 |
| CN(/C=[C-]\C[NH3+])CC(F)(F)F | 64.3 |

| isomer | energy |
|---|---|
| CC(=O)O/C=C/N(C)C | 0.0 |
| CC(=O)C(C=O)N(C)C | 6.2 |
| C=C1OCC(N(C)C)O1 | 12.2 |
| C=C(O)O/C=C/N(C)C | 26.1 |

| isomer | energy |
|---|---|
| C=CCCN(C)/C=C/C(C)=O | 0.0 |
| CN1CCCC/C1=C\C1CO1 | 13.2 |
| C=CCCN(C)C/C=C\C=O | 19.6 |
| C=CCCN(C)/C=C/C1CO1 | 34.5 |